Computed reactions and their energies (electronic energies, gas phase; reactants and products apart; closed-shell steps only)

Start: C[Si](C)(C)/C=C/B(O)O

| product | reaction energy (kcal/mol) |
|---|---|
| C=C[Si](C)(C)C.O=BO | 26.0 ± 0.6 |
| C[Si](C)(C)CC1OB1O | 30.4 ± 0.6 |
| C[Si]1(C)CC1CB(O)O | 20.5 ± 0.6 |
| C=CB(O)O.C=[Si](C)C | 52.0 ± 0.6 |
| C.C=[Si](C)/C=C/B(O)O | 50.0 ± 0.6 |
| C.C[Si]1(C)C=C1B(O)O | 39.2 ± 0.6 |


Start: C#CC/C(C)=C(\C)F

| product | reaction energy (kcal/mol) |
|---|---|
| C=C(F)C1(C)CC1=C | 4.9 ± 0.6 |


Start: C=C(C)CCC1=NC1

| product | reaction energy (kcal/mol) |
|---|---|
| C=C(C)CN1CC1=C | 10.1 ± 0.6 |
| C=C1CCC2(CN2)C1 | -18.0 ± 0.6 |
| C=C(C)CCCC#N | -40.6 ± 0.6 |
| CC1=CCC2CN2C1 | -18.1 ± 0.6 |


Start: CS(=O)(=O)OC[SiH3].[SiH4]

| product | reaction energy (kcal/mol) |
|---|---|
| C[SH](=O)(O[SiH3])OC[SiH3] | 24.9 ± 0.6 |
| CS(=O)(O)([SiH3])OC[SiH3] | 51.3 ± 0.6 |
| CS(=O)(=O)OC[SiH2][SiH3].[H][H] | 3.9 ± 0.6 |


Start: C=C1OC2SN12.COC([SiH3])Cl

| product | reaction energy (kcal/mol) |
|---|---|
| C=C1N[C@@H](S[SiH2][C@H](Cl)OC)O1 | -66.4 ± 0.8 |
| CO[C@@H](Cl)[SiH2]C[C@H]1O[C@@H]2SN21 | -35.4 ± 0.8 |


Start: O=C(O)CNC(F)F

| product | reaction energy (kcal/mol) |
|---|---|
| F.O=C(O)C/N=C\F | 16.6 ± 0.6 |
| F.O=C(O)C/N=C/F | 18.2 ± 0.6 |
| OC1(O)CN1C(F)F | 38.3 ± 0.6 |
| C=NC(F)F.O.[C-]#[O+] | 38.4 ± 0.6 |
| OC(O)=CNC(F)F | 23.4 ± 0.6 |
| CNC(F)F.O=C=O | -4.6 ± 0.6 |
| O.O=C=CNC(F)F | 42.5 ± 0.6 |
| C=C(O)O.N=C(F)F | 39.8 ± 0.6 |


Start: O=C(O)CN[SiH3]

| product | reaction energy (kcal/mol) |
|---|---|
| O=C1CN[SiH2]O1.[H][H] | -8.0 ± 0.4 |
| OC1(O[SiH3])CN1 | 25.2 ± 0.4 |
| OC1CN[SiH2]O1 | -19.2 ± 0.4 |
| O=CCN[SiH2]O | -22.3 ± 0.4 |
| C=N[SiH3].O.[C-]#[O+] | 38.8 ± 0.4 |
| OC(O)=CN[SiH3] | 22.9 ± 0.4 |
| CN[SiH3].O=C=O | -4.0 ± 0.4 |


Start: CS(=O)(=O)OCc1ccccc1

| product | reaction energy (kcal/mol) |
|---|---|
| C=C1C=CC=CC1OS(C)(=O)=O | 29.5 ± 0.8 |
| C=S(=O)(O)OCc1ccccc1 | 48.5 ± 0.8 |
| C=S1(=O)OCC2(C=CC=CC2)O1 | 70.6 ± 0.8 |
| C=S1(=O)OCC2C=CC=CC2O1 | 74.5 ± 0.8 |


Start: CCN(C)C(C)C=O

| product | reaction energy (kcal/mol) |
|---|---|
| C/C=C/O.C=NCC | 21.5 ± 0.6 |
| C/C=C\O.C/C=N\C | 20.8 ± 0.6 |
| C=C.CNC(C)C=O | 20.5 ± 0.6 |
| CCN(C)/C(C)=C/O | 6.4 ± 0.6 |
| C=CN(C)CC.C=O | 25.7 ± 0.6 |
| C=NC(C)C=O.CC | 12.7 ± 0.6 |


Start: CC1C(C)(C)COC1(C)C

| product | reaction energy (kcal/mol) |
|---|---|
| C=C(C)C(C)C(C)(C)CO | 15.8 ± 0.4 |
| CC(C)C(C)C(C)(C)C=O | 6.5 ± 0.4 |
| C=C(C)COC(C)(C)CC | 20.2 ± 0.4 |
| CCC(C)(C)C(C)C(C)=O | -0.8 ± 0.4 |


Start: CN1CCNC1=C=C=C=O

| product | reaction energy (kcal/mol) |
|---|---|
| CN1CCN=C1C1=CC1=O | -13.8 ± 2.1 |
| C[NH+]1CCN=C1C#C[C-]=O | 36.5 ± 2.1 |


Start: CS.CS(=O)(=O)OCB(O)O

| product | reaction energy (kcal/mol) |
|---|---|
| CSC.O=S(O)OCB(O)O | 9.6 ± 0.8 |
| C.CSS(=O)(=O)OCB(O)O | 0.2 ± 0.8 |
| CS(=O)OCB(O)O.C[SH]=O | 42.6 ± 0.8 |